Isomers, calculated energies in kcal/mol (gas phase, no zero-point energy; best shapes found)

C=C1CSC(=O)C(=O)O1  0.0
C=C1OC(=O)[C@]2(O)S[C@H]12  3.5 ± 0.6
C=C1COC(=S)C(=O)O1  13.3 ± 0.6
C=C=CSC(=O)C(=O)O  15.4 ± 0.6
C#CCSC(=O)C(=O)O  17.7 ± 0.6
C=C(C=S)OC(=O)C=O  20.6 ± 0.6
O=C=C1OCC(=O)CS1  28.6 ± 0.6
C=C1C=[S+]C([O-])=C(O)O1  45.3 ± 2.2
O=C1O[C@]23CO[C@]12SC3  54.2 ± 0.6

C[Si](C)(Cl)Cc1ccccc1  0.0
C[Si@]1(Cl)CC2=CCC=C[C@H]2C1  24.0 ± 0.8
C[Si](C)(Cl)/C=C1/C=CC=CC1  32.0 ± 0.8

C[C@H]1C[C@H](F)[C@@]2(SCl)S[C@@]12C  0.0
C[C@H]1C[C@@](F)(Cl)C(=S)[C@@]1(C)S  2.1 ± 0.8
C[C@H]1CC(F)=C(SCl)[C@@]1(C)S  7.0 ± 0.8

O=C1CSC2=CC2C1  0.0
O=C1CC=C[C]SC1  1.9 ± 0.6
C=C1C[C@H]2C(=S)[C@H]2O1  2.4 ± 0.6
OC1=CSC2=CC2C1  9.2 ± 0.6
OC1=CC2C=C2SC1  10.6 ± 0.6
C=C1CSC2(C=C2)O1  12.3 ± 0.6

C[C@H]1OC[C@@H](S)O1  0.0
COC(C)SC=O  2.9 ± 0.5
COC(C)OC=S  6.0 ± 0.5

CC#C/C=C(\C=O)OC  0.0
CO/C=C/C#CCC=O  3.7 ± 0.4
C=C=C=CC(C=O)OC  20.0 ± 0.4
C=C=C=C/C(=C\O)OC  20.2 ± 0.4
C=CC1=CC1(C=O)OC  20.6 ± 0.4
CO[C@H]1[C@@H]2C#CCO[C@@H]21  58.9 ± 0.4